Loss of hydrogen fluoride, calculated (electronic energies, gas phase; closed-shell steps only)

(barrier; kcal/mol)
- C/C(F)=C\CCCN → CC#CCCCN.F: 74.0 ± 0.6
- CC=C=CC(F)(F)C(=O)F → CC#C/C=C(\F)C(=O)F.F: 69.3 ± 0.7
- C=NC(F)(CSC)CSCF → C=N/C(=C\SCF)CSC.F: 49.9 ± 0.8
- C=C(N)C(F)CNC → C=C(N)/C=C/NC.F: 67.3 ± 0.6
- COCCCCCF → C=CCCCOC.F: 64.8 ± 0.6
- CC/C(C)=C(/F)C(C)F → CC1=C(F)[C@H](C)[C@@H]1C.F: 89.2 ± 0.7
- CC/C(C)=C(/F)C(C)F → C/C=C(C)\C(F)=C\C.F: 59.8 ± 0.7
- CC(C)(Cl)C(=O)[SiH2]C(=O)F → CC(C)(Cl)C(=O)[SiH]=C=O.F: 52.8 ± 0.8
- NC(=C=C(O)F)C=O → F.N=C(C#CO)C=O: 45.5 ± 0.6
- O/C(Cl)=C\C(F)Cl → F.O=C(Cl)/C=C/Cl: 24.3 ± 0.5
- C/C(F)=C(C)/C(Cl)=C(/C)F → C=C=C(C)/C(Cl)=C(/C)F.F: 74.6 ± 0.7
- NC1(Cl)C=C=C(F)NC1 → F.NC1(Cl)C=C=C=NC1: 65.7 ± 0.7
- C=NC(F)(CSC)CSCF → C=N/C(=C/SC)CSCF.F: 46.4 ± 0.8
- OCC(F)Br → F.O/C=C/Br: 71.5 ± 0.3
- C=C1C[BH-](C)[OH+]C1F → C=C1C=[O+][BH-](C)C1.F: 40.2 ± 0.6
- OCC(Br)C(F)F → F.OC/C(Br)=C/F: 74.2 ± 0.5
- OCC(Br)OC(F)(F)F → F.FC1(F)OCC(Br)O1: 71.9 ± 0.6
- OCC(F)Br → F.O=CCBr: 70.4 ± 0.3
- C=C(F)[C@H]1CC[C@]2(C)O[C@]12O → C#C[C@H]1CC[C@]2(C)O[C@]12O.F: 70.4 ± 0.8
- C/C(F)=C/C(C)CS → C=C=CC(C)CS.F: 72.6 ± 0.6
- CC[C@]1(F)C[C@@H](F)B(S)N=N1 → CCC1=CC(F)B(S)N=N1.F: 67.7 ± 0.8
- CC(=O)C(N)(N)C(C)F → C=CC(N)(N)C(C)=O.F: 59.7 ± 0.6
- CC/C(O)=C(\CO)CF → C=C(CO)C(=O)CC.F: 24.2 ± 0.7